Isomers, calculated energies in kcal/mol (gas phase, no zero-point energy; best shapes found)

| isomer | energy |
|---|---|
| O=C1COCCS1 | 0.0 |
| OC1=COCCS1 | 15.1 ± 0.5 |
| O=C=COCCS | 36.3 ± 0.5 |
| [O-]/C=C/OCC=[SH+] | 74.9 ± 2.1 |